Lowest calculated barriers found (electronic energies, gas phase; products apart, ions in contact; closed-shell steps only)

**NNC(N)S**

| product | barrier (kcal/mol) | reaction energy (kcal/mol) | kind |
|---|---|---|---|
| N/C=N\N.S | 22.7 ± 0.4 | 3.9 ± 0.3 | loss of hydrogen sulfide |
| NNC=[NH2+].[SH-] | 26.0 ± 0.3 | 8.5 ± 0.3 | dissociation |
| N[NH2+]C(N)[S-] | 30.5 ± 0.3 | 14.1 ± 0.4 | [1,3] hydrogen shift |
| NNC([NH3+])[S-] | 31.0 ± 0.3 | 15.7 ± 0.3 | [1,3] hydrogen shift |
| N=CS.NN | 61.7 ± 0.3 | 18.5 ± 0.4 |  |
| NNC(N)=S.[H][H] | 75.4 ± 0.4 | 5.7 ± 0.3 | loss of hydrogen |

**COC1=C(Cl)[C@@H](C)[C@@]1(C)O**

| product | barrier (kcal/mol) | reaction energy (kcal/mol) | kind |
|---|---|---|---|
| C/C=C(Cl)/C(OC)=C(/C)O | 37.0 ± 0.7 | -3.9 ± 0.7 | ring opening |
| CO[C@@]12O[C@]1(C)[C@H](C)[C@H]2Cl | 66.8 ± 0.7 | 10.8 ± 0.7 |  |

**O=C(O)C=C=CCCC(=O)O**

| product | barrier (kcal/mol) | reaction energy (kcal/mol) | kind |
|---|---|---|---|
| O=C1CCC=C=CC(O)(O)O1 | 47.7 ± 0.4 | 25.2 ± 0.4 |  |
| O=C(O)CCC#CC=C(O)O | 51.8 ± 0.6 | 18.6 ± 0.5 | [1,5] hydrogen shift |
| O=C(O)/C=C/C1CCC(=O)O1 | 60.3 ± 0.5 | -18.0 ± 0.4 |  |
| O=C(O)CCc1ccc(O)o1 | 60.4 ± 0.5 | -9.2 ± 0.5 |  |
| C=C=CCCC(=O)O.O=C=O | 67.8 ± 0.5 | -3.1 ± 0.5 | loss of carbon dioxide |
| O=C(O)/C=C1/C=CCC(O)O1 | 74.1 ± 0.5 | -1.7 ± 0.4 |  |
| CCC=C=CC(=O)O.O=C=O | 77.4 ± 0.4 | -4.4 ± 0.4 | loss of carbon dioxide |
| C#C/C=C/CC(=O)O.O=CO | 85.4 ± 0.5 | 30.6 ± 0.4 | loss of formic acid |

**C=C=CCS(C)(=O)=O**

| product | barrier (kcal/mol) | reaction energy (kcal/mol) | kind |
|---|---|---|---|
| C=CC1CS(=O)(=O)C1 | 59.5 ± 2.1 | -11.8 ± 0.6 |  |
| C#CC=C.CS(=O)O | 61.3 ± 0.6 | 30.0 ± 0.6 |  |
| C=C=CC=S(C)(=O)O | 65.9 ± 0.6 | 44.9 ± 0.6 | [1,3] hydrogen shift |
| C=C1CCS(=C)(=O)O1 | 68.2 ± 0.6 | 23.5 ± 0.6 |  |
| CC1=CC=S(C)(=O)O1 | 80.5 ± 0.6 | 20.3 ± 0.6 |  |
| C#CCOS(=C)(C)=O | 82.1 ± 0.6 | 59.9 ± 0.6 | [3,3] sigmatropic shift |
| C=S1(=O)CC=CCO1 | 101.8 ± 0.6 | 25.3 ± 0.6 |  |